Calculated reactions (gas phase, no zero-point energy; ±2 kJ/mol)

**CSC(C)OC(C)=O**

| product | barrier (kJ/mol) |
|---|---|
| C=CSC.CC(=O)O | 189 |
| C=C(O)OC(C)SC | 312 |
| C=C=O.CSC(C)O | 317 |
| CC(=O)CSC(C)O | 346 |
| CSC(C)=O.C[C]O | 420 |